Computed reactant, transition state and product (electronic energies, gas phase; ±0.8 kcal/mol)

N#CC[C@H]1C[C@@H]1/C=C\C(F)F → N#C/C=C\C/C=C/CC(F)F

Reactant (Å):
C 1.45 1.02 -0.56
C 0.98 0.91 0.85
C 0.20 0.23 -0.24
C -1.10 0.80 -0.62
C -2.20 0.15 -1.03
C 1.73 0.10 1.89
C 2.36 -1.08 1.31
N 2.85 -2.01 0.81
C -2.30 -1.32 -1.18
F -2.80 -1.62 -2.41
F -3.19 -1.83 -0.28
H 2.32 0.44 -0.84
H 1.33 1.96 -1.06
H 0.51 1.80 1.27
H 0.31 -0.84 -0.29
H -1.16 1.88 -0.55
H -3.10 0.69 -1.27
H 1.05 -0.23 2.68
H 2.51 0.71 2.35
H -1.37 -1.86 -1.07

Transition state (Å), 58.3 kcal/mol above it:
C 1.74 1.22 -0.96
C 1.11 1.13 0.40
C 0.48 0.47 -1.10
C -0.85 0.84 -0.86
C -1.58 -0.03 -0.02
C 0.85 0.11 1.37
C 1.50 -1.16 1.19
N 1.98 -2.19 0.97
C -1.66 -1.51 -0.26
F -2.59 -1.78 -1.22
F -2.08 -2.13 0.87
H 2.62 0.63 -1.16
H 1.81 2.24 -1.32
H 0.61 2.06 0.65
H 0.67 -0.59 -1.04
H -1.14 1.88 -0.92
H -2.54 0.34 0.35
H -0.56 -0.07 1.00
H 0.76 0.43 2.40
H -0.73 -1.98 -0.57

Product (Å), at -9.0 kcal/mol:
C 1.40 0.50 -0.13
C 1.84 1.26 1.08
C 0.05 -0.13 0.09
C -1.05 0.20 -0.59
C -2.38 -0.43 -0.36
C 2.92 0.98 1.82
C 3.81 -0.10 1.50
N 4.52 -0.97 1.24
C -2.85 -1.19 -1.58
F -2.97 -0.35 -2.64
F -4.09 -1.71 -1.35
H 2.14 -0.26 -0.37
H 1.33 1.19 -0.98
H 1.22 2.09 1.39
H -0.00 -0.88 0.87
H -0.99 0.95 -1.37
H -3.14 0.33 -0.15
H -2.35 -1.12 0.48
H 3.18 1.57 2.69
H -2.19 -2.00 -1.87

Changing bonds at start, saddle and product (Å; atoms numbered as listed): C2-C3 1.51, 1.77, 2.47; C6-H18 1.09, 1.47, 5.84; C5-H18 4.94, 1.45, 1.09


BC(P)(/N=C/CBCF)OCl → FCBC/C=N/C([BH2-]P)=[O+]/Cl ([1,2] shift of a group)

Reactant (Å):
B 0.62 -0.09 -2.91
C 0.89 -0.72 -1.52
P 2.30 0.54 -1.14
N -0.10 -0.73 -0.49
C -0.81 0.29 -0.24
C -1.84 0.24 0.86
B -1.08 0.77 2.13
C -0.77 -0.23 3.28
F -0.05 0.32 4.34
O 1.42 -2.05 -1.41
Cl 2.75 -2.30 -2.42
H -0.14 0.82 -2.95
H 1.18 -0.48 -3.88
H 1.44 1.65 -0.99
H 2.64 0.88 -2.48
H -0.68 1.25 -0.75
H -2.20 -0.79 0.96
H -2.67 0.90 0.60
H -0.69 1.89 2.17
H -0.18 -1.06 2.87
H -1.68 -0.67 3.68

Transition state (Å), 5.4 kcal/mol above it:
B 0.82 -0.03 -2.70
C 0.65 -0.97 -1.53
P 2.25 0.65 -1.10
N -0.28 -0.92 -0.49
C -0.99 0.14 -0.31
C -1.96 0.20 0.81
B -1.07 0.79 1.98
C -0.60 -0.17 3.11
F 0.26 0.40 4.04
O 1.30 -2.15 -1.29
Cl 2.54 -2.51 -2.37
H 0.01 0.83 -2.82
H 1.53 -0.32 -3.60
H 1.33 1.66 -0.70
H 2.74 1.39 -2.20
H -0.84 1.04 -0.92
H -2.34 -0.80 1.03
H -2.77 0.88 0.56
H -0.71 1.92 1.94
H -0.09 -1.03 2.64
H -1.46 -0.59 3.65

Product (Å), at -5.9 kcal/mol:
B 1.07 -0.61 -3.02
C 1.06 -1.04 -1.54
P 2.18 1.05 -2.79
N 0.03 -0.80 -0.69
C -0.24 0.27 -0.07
C -1.45 0.40 0.78
B -1.10 0.69 2.29
C -2.06 0.17 3.40
F -1.74 0.61 4.68
O 1.98 -1.73 -0.85
Cl 3.28 -2.33 -1.76
H -0.01 -0.24 -3.38
H 1.67 -1.34 -3.76
H 3.17 0.65 -1.85
H 1.44 1.78 -1.83
H 0.44 1.13 -0.13
H -2.13 -0.43 0.62
H -1.97 1.32 0.48
H -0.14 1.33 2.57
H -2.05 -0.92 3.40
H -3.10 0.46 3.19

Changing bonds at start, saddle and product (Å; atoms numbered as listed): C2-P3 1.93, 2.32, 2.68; B1-P3 2.52, 2.25, 2.01